Calculated relative energies of isomers, kcal/mol (gas phase, electronic energies; best shapes found; machine-learned potential)

Cc1nccn1S < CC1=[N+]([S-])CC=N1 < C=C1N=CCN1S < C=C1[N-]CC[N+]1=S < C=C1[NH+]=CCN1[S-]
0.0, 14.6 ± 0.5, 22.9 ± 0.5, 52.3 ± 2.1, 59.7 ± 2.1

---

C=C1CC/C(=C/C)C1=C < C=C(C#CC)C(=C)CC < C=C=C=C(C)C(=C)CC < CCC1=C2CC2=C(C)C1
0.0, 24.5 ± 0.4, 32.6 ± 0.4, 58.0 ± 0.4

---

CCC1=CCCC1C(F)F < C=CC/C(=C\C(F)F)CC < CC/C=C(/C=C(F)F)CC < CC/C(=C/C(F)F)C1CC1
0.0, 21.5 ± 0.7, 22.4 ± 0.7, 26.8 ± 0.7

---

CC(=O)/C=C(\C1CCC1)C1CC1 < OC/C=C/C(=C1CCC1)C1CC1 < C(=C(/C1CCC1)C1CC1)/C1CO1
0.0, 16.3 ± 0.5, 30.3 ± 0.5

---

O=C(C[SiH3])C1CCSC1 < O/C(=C\[SiH3])C1CCSC1 < C=C(CCS)/C(O)=C/[SiH3]
0.0, 8.1 ± 0.6, 24.2 ± 0.6

---

CC=C=C1CN=COCS1 < CC#CC12CN1COCS2 < [CH2-][N+]1=C(C#CC)SCOC1 < CC=C=C1CN1COC=S < CC#C[C-]1CN=COC[SH+]1
0.0, 21.2 ± 0.7, 34.0 ± 0.7, 34.5 ± 0.7, 55.9 ± 0.7